Computed reactant, transition state and product (electronic energies, gas phase; ±2 kJ/mol)

COC(=N)C(C)(C)Cl → C=C(C)C(=N)OC.Cl (loss of hydrogen chloride)

Reactant (Å):
C -1.215 -1.538 1.699
O -0.538 -1.006 0.561
C -0.197 0.294 0.656
N -0.454 0.971 1.692
C 0.500 0.704 -0.637
C -0.421 0.491 -1.829
C 1.807 -0.061 -0.793
Cl 0.898 2.456 -0.550
H -1.441 -2.568 1.447
H -0.576 -1.486 2.578
H -2.125 -0.976 1.893
H -0.127 1.923 1.571
H -0.649 -0.569 -1.917
H 0.067 0.832 -2.739
H -1.350 1.043 -1.699
H 2.311 0.256 -1.703
H 1.593 -1.126 -0.852
H 2.463 0.124 0.056

Transition state (Å), 234 kJ/mol above it:
C -1.607 -1.703 1.542
O -0.818 -1.255 0.429
C -0.269 -0.036 0.595
N -0.409 0.678 1.617
C 0.513 0.237 -0.656
C -0.221 0.670 -1.857
C 1.886 -0.081 -0.685
Cl 1.326 2.793 -0.051
H -1.966 -2.686 1.259
H -0.996 -1.750 2.438
H -2.434 -1.019 1.712
H 0.094 1.559 1.490
H -0.661 -0.250 -2.263
H 0.449 1.099 -2.595
H -1.022 1.359 -1.612
H 2.334 -0.205 -1.664
H 2.264 -0.706 0.113
H 2.088 1.056 -0.378

Product (Å), at +69 kJ/mol:
C -1.986 -1.440 1.409
O -1.158 -1.124 0.289
C -0.118 -0.316 0.556
N 0.087 0.124 1.731
C 0.672 -0.048 -0.679
C -0.077 0.010 -1.976
C 1.998 0.110 -0.596
Cl 1.240 3.535 0.214
H -2.777 -2.069 1.015
H -1.411 -1.967 2.167
H -2.391 -0.531 1.847
H 0.885 0.749 1.744
H -0.560 -0.945 -2.176
H 0.597 0.247 -2.797
H -0.863 0.763 -1.935
H 2.587 0.307 -1.480
H 2.519 0.019 0.347
H 1.307 2.340 -0.248

Changing bonds at start, saddle and product (Å; atoms numbered as listed): C5-Cl8 1.80, 2.75, 3.74; C7-H18 1.09, 1.19, 2.36; Cl8-H18 2.87, 1.92, 1.28


OCC1(Cl)C=C1O → Cl.O=C1C=C1CO (loss of hydrogen chloride)

Reactant (Å):
O 0.338 -2.013 -0.436
C -0.091 -1.152 0.600
C 0.269 0.285 0.323
Cl 2.102 0.406 0.272
C -0.514 1.477 0.741
C -0.478 1.191 -0.526
O -0.801 1.497 -1.773
H 1.296 -1.944 -0.477
H 0.320 -1.456 1.566
H -1.177 -1.229 0.639
H -0.785 2.103 1.569
H -0.468 0.803 -2.350

Transition state (Å), 51 kJ/mol above it:
O 0.231 -2.027 -0.369
C -0.187 -1.245 0.700
C -0.213 0.208 0.378
Cl 2.172 0.208 -0.318
C -0.700 1.454 0.766
C -0.466 1.210 -0.533
O -0.389 1.612 -1.756
H 1.111 -1.676 -0.598
H 0.418 -1.377 1.599
H -1.219 -1.518 0.938
H -0.930 2.137 1.563
H 0.183 0.980 -2.224

Product (Å), at -23 kJ/mol:
O -0.092 -1.962 -0.314
C -0.230 -1.173 0.836
C -0.507 0.251 0.507
Cl 2.202 -0.205 -1.912
C -1.171 1.392 0.789
C -0.269 1.398 -0.293
O 0.303 1.950 -1.215
H 0.643 -1.617 -0.837
H 0.667 -1.191 1.466
H -1.053 -1.586 1.416
H -1.882 1.871 1.441
H 1.399 0.838 -1.735

Bond lengths, start to saddle to product (Å; atoms in order): C3-Cl4 1.84, 2.48, 3.66; O7-H12 0.96, 0.97, 1.65; Cl4-H12 3.69, 2.86, 1.33


NC(O)/C(Br)=C/P → N.O=C/C(Br)=C/P (loss of ammonia)

Reactant (Å):
N -1.565 -0.238 1.599
C -0.710 0.666 0.861
O -1.478 1.372 -0.091
C 0.415 -0.068 0.164
Br 1.638 -0.873 1.373
C 0.591 -0.146 -1.153
P 1.851 -1.103 -2.034
H -1.239 -1.192 1.556
H -1.648 0.026 2.568
H -0.262 1.404 1.531
H -2.337 0.942 -0.073
H -0.162 0.360 -1.746
H 2.052 -0.170 -3.073
H 2.975 -0.696 -1.288

Transition state (Å), 157 kJ/mol above it:
N -1.641 -0.167 1.448
C -0.636 0.803 0.771
O -1.509 1.356 -0.090
C 0.476 -0.000 0.140
Br 1.629 -0.864 1.380
C 0.655 -0.085 -1.175
P 1.881 -1.088 -2.049
H -1.421 -1.154 1.368
H -1.878 0.070 2.404
H -0.224 1.456 1.553
H -2.248 0.392 0.589
H -0.094 0.451 -1.751
H 2.118 -0.170 -3.093
H 3.017 -0.717 -1.300

Product (Å), at +21 kJ/mol:
N -1.876 -0.656 1.624
C -0.267 1.537 0.534
O -0.994 2.160 -0.202
C 0.655 0.482 0.027
Br 1.734 -0.340 1.341
C 0.729 0.152 -1.265
P 1.704 -1.186 -1.987
H -1.426 -1.525 1.368
H -2.207 -0.769 2.574
H -0.222 1.722 1.615
H -2.694 -0.561 1.037
H 0.044 0.690 -1.912
H 2.007 -0.527 -3.195
H 2.936 -0.899 -1.364

Changing bonds at start, saddle and product (Å; atoms numbered as listed): N1-C2 1.45, 1.55, 2.93; O3-H11 0.96, 1.39, 3.44; N1-H11 2.19, 1.19, 1.01